Computed reactions and their energies (gas phase, no zero-point energy; products apart; machine-learned potential, ±0.6 kcal/mol)

reaction, reaction energy (kcal/mol)
CC(=O)NCC(=N)O -> CC(=O)NCC(N)=O | -12
CC(=O)NCC(=N)O -> CC(=O)OC(=N)CN | +14
CC(=O)NCC(=N)O -> CC1(O)N=C(O)CN1 | +12
CC(=O)NCC(=N)O -> CC(=O)NCC#N.O | +15
CC(=O)NCC(=N)O -> C=C(O)NCC(=N)O | +27
CC(=O)NCC(=N)O -> CC(=O)NC=C=N.O | +42
CC(=O)NCC(=N)O -> C.N=C(O)CN=C=O | +19